Loss of methylamine, calculated reaction energy (gas phase, electronic energies; products apart; ±0.6 kcal/mol)

(reaction energy; kcal/mol)
CC/C(C)=C(\N)NCNC → C=N/C(N)=C(\C)CC.CN: 19
CNC(N)([SiH3])CCF → CN.N=C([SiH3])CCF: 12
CNC/C=C(/C)NC → C=C/C(C)=N/C.CN: 15
CNC/C(C)=C(/O)Br → C=C(C)C(=O)Br.CN: -2
CC[C@H](C)[C@](C)(N)NC → CCC(C)C(C)=N.CN: 12